Computed reactions, easiest found (gas phase, electronic energies; products apart, ions in contact; closed-shell steps only; from a machine-learned potential)

product, reaction energy, barrier (kcal/mol)

Reactions of CC/C=C\C1(SC)CO1
C/C=C\C=C(/CO)SC	-14 ± 1	40 ± 2
CCC1C=C(SC)CO1	-23 ± 1	46 ± 1
C=S.CCC/C=C1/CO1	36 ± 1	51 ± 1
CCC/C=C(\C=O)SC	-23 ± 1	59 ± 2
CC/C=C\C1(SC)[CH-][OH+]1	65 ± 1	73 ± 1


Reactions of C[N+](C)=CC(O)CN
C=N.C[NH+](C)/C=C/O	16 ± 1	32 ± 1
CN(C)C(C=O)C[NH3+]	2 ± 1	40 ± 1
C[NH+](C)[C@H]1NC[C@@H]1O	10 ± 1	42 ± 1
CN(C)CC(O)C=[NH2+]	6 ± 1	43 ± 1
C=[N+](C)C.NCC=O	7 ± 1	88 ± 1


Reactions of C1=NCC2CN1CC=N2
C1=N[C@H]2[C@@H]3CN2C[C@H]1N3	18 ± 1	62 ± 1
C=C/N=C\C/N=C\N=C	34 ± 1	65 ± 1
C=N[C@H]1[C@@H]2CN1CC=N2	34 ± 1	67 ± 1
C1=N[C@@H]2CN3CN(C2)[C@@H]13	25 ± 1	77 ± 2
C/N=C\N1C=CN=CC1	14 ± 1	80 ± 1
C/C=N\C1C=NC=NC1	10 ± 1	80 ± 1


Reactions of Cl[C@H]1[C@H]2[SiH2]C[C@@]12Br
ClC1=C[SiH2]CC1Br	-27 ± 1	55 ± 2
ClC1C[SiH2]C=C1Br	-25 ± 1	61 ± 2


Reactions of CNC(O)(Br)C(C)=O
Br.CNC(=O)C(C)=O	-2 ± 1	4 ± 1
C[NH2+]C(=O)C(C)=O.[Br-]	6 ± 1	37 ± 1
C[NH2+]C([O-])(Br)C(C)=O	7 ± 1	39 ± 1
C/N=C(/Br)C(C)=O.O	23 ± 1	72 ± 1


Reactions of CC#CC1[SiH2]OSC1=S
Cc1cc2c(s1)SO[SiH2]2	-41 ± 1	48 ± 1
C=C=C1[C@H]2[SiH2]OS[C@@]12S	27 ± 1	50 ± 1
CC#CC1=C(S)SO[SiH2]1	-1 ± 1	57 ± 1
CC1=C=C2[SiH2]OSC2S1	30 ± 2	57 ± 1
CC#CC([SiH]=O)C(=S)S	11 ± 1	60 ± 1